Calculated reactions (gas phase, no zero-point energy; relative to separate molecules; machine-learned potential, ±0.6 kcal/mol)

Start: C=C(F)C(=O)NC
* C=C(F)/C(O)=N\C, Ea = 51 kcal/mol
* C=[NH+][C-](O)C(=C)F, Ea = 62 kcal/mol
* CN1C(=O)C1(C)F, Ea = 71 kcal/mol
* C=CF.CN=C=O, Ea = 85 kcal/mol
* C#CC(=O)NC.F, Ea = 85 kcal/mol
Start: CC(=O)O.Nc1ccc[nH]1
* CC(=O)OC1CC=C(N)N1, Ea = 31 kcal/mol
* CC(=O)O[C@@H]1C=CN[C@H]1N, Ea = 39 kcal/mol
* CC(O)(O)Nc1ccc[nH]1, Ea = 40 kcal/mol
Start: CCC(Br)(CN)CO
* Br.C/C=C(\CN)CO, Ea = 43 kcal/mol
* Br.CC/C(=C/N)CO, Ea = 43 kcal/mol
* Br.CC/C(=C\N)CO, Ea = 46 kcal/mol
* Br.CC/C(=C\O)CN, Ea = 46 kcal/mol
* C=O.CCC(Br)CN, Ea = 98 kcal/mol
* C=N.CCC(Br)CO, Ea = 107 kcal/mol
Start: C=CN(C)C.C=Cc1ccc[nH]1
* C=Cc1cccn1C(C)N(C)C, Ea = 24 kcal/mol
Start: BO.Cc1ccc[nH]1
* CC1(BO)CC=CN1, Ea = 28 kcal/mol
* CC1=CC(BO)CN1, Ea = 29 kcal/mol
* Cc1cccn1BO.[H][H], Ea = 33 kcal/mol
* C[C@@H]1C=C[C@@H](BO)N1, Ea = 34 kcal/mol
Start: BO.C=C(C)c1ccc[nH]1
* CC(CBO)c1ccc[nH]1, Ea = 14 kcal/mol
* CC(C)=C1NC=CC1BO, Ea = 32 kcal/mol
* C=C(C)[C@@H]1C=C[C@@H](BO)N1, Ea = 37 kcal/mol
* BOC(C)(C)c1ccc[nH]1, Ea = 42 kcal/mol
* C/C(CBO)=C1\CC=CN1, Ea = 60 kcal/mol